Loss of fluoromethane, calculated (gas phase, no zero-point energy; products apart; closed-shell steps only; machine-learned potential, ±0.6 kcal/mol)

(reaction energy; kcal/mol)
C/C=C(\S)C(C)(C)CF | C=C(C)/C(S)=C/C.CF | 23
CCC(C=O)/N=C(\F)SC | CCC(C=O)N=C=S.CF | 11
CN(C)C(O)(F)F | C/N=C(/O)F.CF | 23
C=[N+](C)[B-](F)(F)F | C=NB(F)F.CF | 57